Computed reactions and barriers (electronic energies, gas phase; closed-shell steps only; machine-learned potential, ±2 kJ/mol)

reactant: C1C[CH2:2][O:3][CH2:4]C1=[NH:1]
product: C(C[CH:2]=[O:3])C([NH2:1])=[CH2:4]
bonds: broken C2-H5, O3-C4; formed N1-H5
reaction energy: -2 kJ/mol
barrier: 271 kJ/mol

reactant: C1CO[CH2:2]C(=[NH:1])C1
product: C1CO[CH:2]=C([NH2:1])C1
bonds: broken C2-H3; formed N1-H3
reaction energy: +5 kJ/mol
barrier: 288 kJ/mol

reactant: C1CO[CH2:3][C:2](=[NH:1])C1
product: C1CO[C@H:3]2[NH:1][C@H:2]2C1
bonds: broken C3-H4; formed N1-C3, C2-H4
reaction energy: +65 kJ/mol
barrier: 314 kJ/mol

reactant: N=C1C[CH2:1][CH2:2][O:3]C1
product: N=C(C[CH:1]=[CH2:2])C[OH:3]
bonds: broken C1-H4, C2-O3; formed O3-H4
reaction energy: +34 kJ/mol
barrier: 338 kJ/mol

reactant: C1CO[CH2:3][C:2](=[NH:1])C1
product: C(CO[CH3:3])C[C:2]#[N:1]
bonds: broken N1-H4, C2-C3; formed C3-H4
reaction energy: +4 kJ/mol
barrier: 417 kJ/mol

reactant: C1C[CH2:3][C:2](=[NH:1])CO1
product: C(C[CH3:3])OC[C:2]#[N:1]
bonds: broken N1-H4, C2-C3; formed C3-H4
reaction energy: +17 kJ/mol
barrier: 426 kJ/mol